Computed reactions, easiest found (gas phase, electronic energies; products apart; from a machine-learned potential)

reaction, reaction energy, barrier (eV)
CCON(C=N)CC >> CC/N=C/N.CC=O  -1.22 ± 0.02  1.73 ± 0.03
CCON(C=N)CC >> CC/N=C\N.CC=O  -1.15 ± 0.02  1.92 ± 0.03
CCON(C=N)CC >> C=C.CCO/N=C\N  0.59 ± 0.02  2.55 ± 0.02
CCON(C=N)CC >> C/C=N/C=N.CCO  -0.73 ± 0.02  2.71 ± 0.02
CCON(C=N)CC >> CCN/C=N/OCC  -0.16 ± 0.02  3.14 ± 0.02
CCON(C=N)CC >> CCN=C=N.CCO  -0.84 ± 0.02  3.16 ± 0.02
C=C(CS)C[SiH2]C >> C[SiH2]CC1(C)CS1  -0.16 ± 0.02  2.13 ± 0.02
C=C(CS)C[SiH2]C >> C=C(C)CS.C=[SiH2]  2.28 ± 0.02  2.66 ± 0.02
C=C(CS)C[SiH2]C >> C=CC[SiH2]C.C=S  1.30 ± 0.02  2.67 ± 0.09
C=C(CS)C[SiH2]C >> C=C(C)CS[SiH2]C  -0.68 ± 0.02  2.78 ± 0.02